Hydrogen shift, calculated (electronic energies, gas phase; closed-shell steps only; from a machine-learned potential, ±0.6 kcal/mol)

reaction energy, barrier in kcal/mol
- C[C@H]1CCNN[C@@H]1C → C[C-]1CCN[NH2+]C1C: 72.0, 75.8
- CC1=C(Cl)C(C)NC(=S)N1C → CC1=[N+](C)C([S-])=N[C@H](C)[C@H]1Cl: 29.6, 64.9
- CCC1=NN=C(C)CC1=O → CCc1nnc(C)cc1O: -16.3, 57.3
- CC1=CCC(O)CN1 → CC1=CC[C-](O)C[NH2+]1: 81.2, 82.5
- C[C@H]1CCNN[C@@H]1C → C[C@H]1C[CH-]N[NH2+][C@@H]1C: 72.3, 73.8
- CN1CNC(=O)C1=O → C[NH+]1CN=C([O-])C1=O: 48.9, 80.2